Calculated reaction energies (gas phase, electronic energies; relative to separate molecules; machine-learned potential, ±3 kJ/mol)

reaction, reaction energy (kJ/mol)
BC(=C)C#CO.C=C=CPC>>BC(=C)C(=C=O)C(=C)CPC,-277
BC(=C)C#CO.C=C=CPC>>BC(=C)C(=C=O)C/C=C/PC,-273
BC(=C)C#CO.C=C=CPC>>B[C@H](C#CO)C[C@H](C#C)PC,-78